[R]C(C)=[NH2+]: computed barriers for 5 substituents R (electronic energies, gas phase; closed-shell steps only; lowest routes found; ±1.2 kJ/mol)

R = chloro: CC(=[NH2+])Cl → ClC1C[NH2+]1

| R | barrier (kJ/mol) | reaction energy (kJ/mol) |
|---|---|---|
| H | 306 | 82 |
| cyano | 321 | 82 |
| chloro | 339 | 112 |
| fluoro | 347 | 125 |
| hydroxy | 383 | 149 |